Isomers by computed energy, kcal/mol (gas phase, electronic energies; best shapes found; ±0.6 kcal/mol)

isomer,energy
CC(=O)OC(=[NH2+])CCCl,0.0
CC(=O)[NH2+]C(=O)CCCl,21.1
CC(=[OH+])O/C(N)=C\CCl,27.9
CC(=[OH+])O/C(N)=C/CCl,31.9

isomer,energy
O[C@@]1(Cl)CCS[C@H]1F,0.0
O[C@H]1SCC[C@@]1(F)Cl,1.8
O[C@H](F)[C@@]1(Cl)CCS1,11.1